Computed activation energies (gas phase, electronic energies; machine-learned potential)

Start: S=C1N=C[C@H]2C[C@@H]12

| product | barrier (kJ/mol) |
|---|---|
| C1=CN=C2SC2C1 | 130 ± 2 |
| C=C/C=C\N=C=S | 203 ± 9 |
| C=C1C=NC(=S)C1 | 227 ± 9 |
| SC1=C2CC2C=N1 | 277 ± 2 |
| SC1=N[C@H]2[C@H]3[C@@H]1[C@@H]23 | 381 ± 9 |

* * *

Start: N=C/C(O)=C/F

| product | barrier (kJ/mol) |
|---|---|
| [NH2+]=C/C([O-])=C/F | 81 ± 2 |
| OC1=CNC1F | 229 ± 2 |
| OC1(CF)C=N1 | 297 ± 9 |

* * *

Start: CC(O)/C=C/C(O)=S

| product | barrier (kJ/mol) |
|---|---|
| CC(O)/C=C/C(=O)S | 121 ± 2 |
| C[C@H]1O[C@@H]1/C=C(/O)S | 220 ± 3 |
| C[C@H](O)C[C@H]1SC1=O | 268 ± 2 |
| C[C@H](O)C[C@@H]1SC1=O | 271 ± 2 |
| CC=C=CC(O)=S.O | 313 ± 2 |
| C/C=C/C=C(\O)SO | 369 ± 2 |

* * *

Start: CSCC[Si@H](C)[C@@H](O)Cl

| product | barrier (kJ/mol) |
|---|---|
| CSCC[SiH](C)C=O.Cl | 157 ± 3 |
| CSCC[Si](C)(Cl)CO | 161 ± 3 |
| CSCC[C@@H](O)[Si@H](C)Cl | 179 ± 3 |
| CCSC.C[SiH](Cl)C=O | 250 ± 3 |